Isomers, calculated energies in kcal/mol (electronic energies, gas phase; best shapes found; ±0.6 kcal/mol)

| isomer | energy |
|---|---|
| CC(=S)[C@@H](O)[C@H]1C[C@@H]1F | 0.0 |
| C/C(S)=C(\O)[C@H]1C[C@@H]1F | 2.5 |
| C=C(S)[C@@H](O)[C@H]1C[C@@H]1F | 6.9 |

| isomer | energy |
|---|---|
| NS/C=C\CC=O | 0.0 |
| NC1C/C(=C\S)O1 | 1.0 |
| N[C@@H]1C[C@H](C=S)O1 | 5.8 |

| isomer | energy |
|---|---|
| C=C1CNCC(=S)N1 | 0.0 |
| CC1=CNCC(S)=N1 | 4.8 |
| CC1=NC(=S)CNC1 | 6.5 |
| CC1=NC2(S)CN2C1 | 22.6 |
| CC1C[NH+]=CC([S-])=N1 | 22.7 |

| isomer | energy |
|---|---|
| CC[C@@]1(N)CCC[C@@H](O)C1 | 0.0 |
| CC[C@@]1(CN)CC[C@@H](O)C1 | 8.3 |
| CCC(C)(CN)CCC=O | 15.5 |
| CCC(CC)(CN)CC=O | 17.4 |